Loss of hydrogen fluoride, calculated barrier and reaction energy (gas phase, no zero-point energy; products apart; closed-shell steps only; from a machine-learned potential, ±2 kJ/mol)

barrier, reaction energy in kJ/mol
- CNOC(O)(F)SN → CNOC(=O)SN.F: 140, -17
- CNCOC(N)(F)CBr → CNCOC(=N)CBr.F: 155, +37
- C/C(=N\CF)C1CNC1 → F.[CH]/N=C(\C)C1CNC1: 211, +177
- CCNC1(F)CC1 → CCNC1=CC1.F: 214, +158
- C[C@]1(F)CC[C@H]2C[C@H]21 → C=C1CC[C@H]2C[C@@H]12.F: 225, +59
- CNC1=C(/C(F)=N/CBr)C1 → CNC1=CC1=C=NCBr.F: 231, +174
- CC=C=C(C)CCF → C=CC(C)=C=CC.F: 258, +40
- CC(=O)CCCCF → C=CCCC(C)=O.F: 262, +53
- OO[SiH2]C1=NCCC1(F)Cl → F.OO[SiH2]C1=NCC=C1Cl: 263, +49
- C=C(C)CCCCF → C=CCCC(=C)C.F: 265, +56
- CC(C)OCCF → C=COC(C)C.F: 270, +31
- OO[SiH2]C1=NCCC1(F)Cl → F.OO[SiH2]C1=C(Cl)CC=N1: 275, +42
- CCCCC(F)F → CCC/C=C\F.F: 287, +91
- CCCC(F)F → CC/C=C/F.F: 288, +94
- CC(=O)NCCCC(F)(F)F → CC(=O)NCCC=C(F)F.F: 310, +136
- FC(F)(F)OCCCS → F.FC1(F)OCCC1S: 437, +20
- CCCOC(F)(F)F → F.FC1(F)CCCO1: 444, +17